Computed barriers and reaction energies (electronic energies, gas phase; relative to separate molecules; closed-shell steps only)

C/C=C1\C[C:1]([CH3:2])=[C:3]1C → C/C=C1\C[C@H:1]2[CH2:2][C@@:3]12C (rearrangement): broken C2–H4; formed C1–H4, C2–C3; ΔE 47 ± 1 kJ/mol, Ea = 294 ± 1 kJ/mol

CC(=O)[NH:2]C#[CH:1].c1c[n:3][cH:4][nH]1 → CC(=O)[N:2]=C=[CH:1][CH:4]1NC=C[NH:3]1 (addition): broken N2–H5; formed C1–C4, H5–N3; ΔE 26 ± 3 kJ/mol, Ea = 116 ± 3 kJ/mol

CC(=O)[NH:2]C#[CH:1].c1n[cH:4][cH:3][nH]1 → CC(=O)[N:2]=C=[CH:1][CH:3]1NC=N[CH2:4]1 (addition): broken N2–H5; formed C1–C3, H5–C4; ΔE -35 ± 3 kJ/mol, Ea = 164 ± 3 kJ/mol

CC(=O)[NH:2]C#[CH:1].c1n[cH:4][cH:3][nH]1 → CC(=O)[N:2]=C=[CH:1][CH:4]1N=CN[CH2:3]1 (addition): broken N2–H5; formed C1–C4, H5–C3; ΔE -30 ± 3 kJ/mol, Ea = 179 ± 3 kJ/mol

CC(=O)N[C:2]#[CH:1].c1n[cH:3]c[nH:4]1 → CC(=O)N/[CH:2]=[CH:1]/[CH:3]1C=[N:4]C=N1 (addition): broken N4–H5; formed C1–C3, C2–H5; ΔE -115 ± 3 kJ/mol, Ea = 220 ± 3 kJ/mol

CC(=O)NC#[CH:1].c1n[cH:2]c[nH]1 → CC(=O)N[C][CH2:1][c:2]1c[nH]cn1 (addition): broken C2–H3; formed C1–C2, C1–H3; ΔE -11 ± 3 kJ/mol, Ea = 247 ± 3 kJ/mol

C#C[NH:1]C(C)=O.c1n[cH:3][cH:2][nH]1 → C#C[N:1](C(C)=O)[CH:3]1N=CN[CH2:2]1 (addition): broken N1–H4; formed N1–C3, H4–C2; ΔE 1 ± 3 kJ/mol, Ea = 257 ± 3 kJ/mol